Isomers by computed energy, eV (gas phase, no zero-point energy; best shapes found; ±0.018 eV)

CC(=O)C(C)N < CC(N)CC=O < C/C(N)=C\CO < C[C@@H](N)[C@H]1CO1 < CC([NH3+])[C-]1CO1
0.00, 0.28, 0.57, 1.20, 4.19